Addition: 25 computed examples (electronic energies, gas phase; relative to separate molecules; closed-shell steps only; machine-learned potential)

barrier, reaction energy in kcal/mol
NN.O=C1C=C([SiH3])C(=O)O1>>NNC1C(=O)OC(O)=C1[SiH3]  65.3 ± 0.7  -2.4 ± 0.7
O=C1C=C(CO)C(=O)O1.Oc1ccccc1>>O=C1OC(=O)[C@@H](CO)[C@@H]1[C@H]1C=CC=CC1=O  33.7 ± 0.7  -5.6 ± 0.6
O=C1C=C([N+](=O)[O-])C(=O)O1.[SiH4]>>O=C1C/C(=[N+](\[O-])O[SiH3])C(=O)O1  42.4 ± 0.8  -49.4 ± 0.8
C=C/C=C/OC.O=C1C=C(S)C(=O)O1>>CO/C=C/[C@@H](C)[C@H]1C(=O)OC(=O)C1=S  23.0 ± 1.0  -14.6 ± 1.0
BC.N#Cc1ccc(C2=CC(=O)OC2=O)cc1>>BC[C@]1(C2=CC(=O)OC2=O)C=C[C@@H](C#N)C=C1  65.9 ± 1.2  +18.1 ± 1.2
CC(=O)O.O=C1C=CC(=O)O1>>C=C(O)OC1(O)C=CC(=O)O1  43.1 ± 0.5  +25.5 ± 0.5
CO.O=C1C=C(C(=O)O)C(=O)O1>>COC(O)(O)C1=CC(=O)OC1=O  35.2 ± 0.5  -4.5 ± 0.5
C=N/N=C/O.O=C1CC=C1Cl>>C=NN(C=O)C1(Cl)CCC1=O  31.3 ± 0.8  -27.6 ± 0.8
C/C(F)=C(\C)S.Cc1cc(F)n(C)n1>>C=C1C=C(F)N(C)N1[C@@](C)(F)[C@@H](C)S  53.7 ± 1.0  +11.8 ± 1.0
C#CCC(F)=S.NSC12CP1C2>>C#CCC(F)SNSC12CP1C2  54.8 ± 0.8  -6.7 ± 0.8
COC1=CC(=O)OC1=O.CS>>COC1=CC(=O)OC1(O)SC  39.8 ± 0.8  -5.5 ± 0.8
C=COC.NCC1=CC(=O)OC1=O>>COCCC1C(=O)OC(=O)/C1=C/N  32.6 ± 0.9  -33.6 ± 0.9
C#N.Cc1ccc(C2=CC(=O)OC2=O)cc1>>CC1=CC/C(=C2/C(=O)OC(=O)C2C#N)C=C1  48.5 ± 1.1  +6.8 ± 1.1
Br.CS(=O)(=O)C1=CC(=O)OC1=O>>CS(=O)(=O)C1(Br)CC(=O)OC1=O  41.9 ± 2.2  -20.5 ± 0.8
CC(=O)C1=CC(=O)OC1=O.CNC>>CC(=O)C1=CC(=O)OC1(O)N(C)C  25.7 ± 0.9  -10.5 ± 0.9
C=P.CC#CC1=CC(=O)OC1=O>>C=C=C(PC)C1=CC(=O)OC1=O  17.7 ± 0.9  -29.4 ± 0.8
CC1(F)OCP1.O=C1C/C1=C\Cl>>C[C@@]1(F)OCP1[C@]1(CCl)CC1=O  64.5 ± 0.9  -39.1 ± 0.9
C=CC(=C)C.CP(C)C1=CC(=O)OC1=O>>C=CC(=C)CC1(O)OC(=O)C=C1P(C)C  34.7 ± 1.1  -6.6 ± 1.1
CS(=O)(=O)C1=CC(=O)OC1=O.F>>CS(=O)(O)(F)C1=CC(=O)OC1=O  32.9 ± 0.9  +32.0 ± 0.8
C=C(C)/N=C\C.CC(=O)[SiH3]>>C/C=N\C(C)(C)[SiH2]C(C)=O  46.7 ± 2.1  -23.0 ± 0.7
C/C(F)=C(\C)S.Cc1cc(F)n(C)n1>>C=C(F)[C@@](C)(S)[C@]1(F)CC(C)=NN1C  54.8 ± 1.0  -0.9 ± 1.0
C=C1CN(O)C1.COP(O)CS>>COP(CS)OCC1CN(O)C1  57.0 ± 0.9  -15.1 ± 0.8
NCC1=CC(=O)OC1=O.O=CO>>NCC1=CC(=O)OC1(O)OC=O  16.2 ± 0.9  -0.5 ± 0.8
Cl.O=C1C=CC(=O)O1>>O=C1CC(Cl)C(=O)O1  50.6 ± 0.6  -12.2 ± 0.6
O=C1C=C(c2cccs2)C(=O)O1.[SiH4]>>O=C1OC(=O)C([SiH3])/C1=C1\CC=CS1  38.2 ± 0.9  -12.4 ± 0.9